Computed reactions and their energies (gas phase, no zero-point energy; relative to separate molecules; products apart, ions in contact; closed-shell steps only)

Start: C=NOB(N)C(C)CF

| product | reaction energy (kcal/mol) |
|---|---|
| C=NOB(N)C(=C)C.F | 10.3 ± 0.6 |
| C#N.CC(CF)B(N)O | -28.9 ± 0.6 |
| CC(CF)B1NCNO1 | 4.3 ± 0.6 |
| C/C=C/F.C=NOBN | 31.6 ± 0.6 |
| C[C@@H]1B(N)ONC[C@H]1F | -7.6 ± 0.6 |

Start: [SiH3]CCCl

| product | reaction energy (kcal/mol) |
|---|---|
| C=C.[SiH3]Cl | -3.1 ± 0.3 |
| C=C[SiH3].Cl | 19.2 ± 0.3 |
| CC([SiH3])Cl | 0.8 ± 0.3 |
| [H][H].[SiH2]=CCCl | 55.1 ± 0.3 |
| ClC1C[SiH2]1.[H][H] | 48.0 ± 0.3 |

Start: CN1COCC(=O)C1C#N

| product | reaction energy (kcal/mol) |
|---|---|
| C=C(O)C(C#N)N(C)C=O | -10.1 ± 0.7 |
| C=NCOCC(=O)C=C=N | 28.2 ± 0.7 |
| CN1COCC(O)=C1C#N | 1.7 ± 0.7 |
| CN1COC=C(O)C1C#N | 6.0 ± 0.7 |
| C/N=C\OC/C(O)=C\C#N | 3.5 ± 0.7 |

Start: C=[N+](C)[O-].OCCCl

| product | reaction energy (kcal/mol) |
|---|---|
| CN(O)COCCCl | -12.4 ± 0.6 |
| C=[N+](C)OCCO.[Cl-] | 5.8 ± 0.6 |
| CN(O)CC(Cl)CO | -19.8 ± 0.6 |
| C=NO.COCCCl | 0.1 ± 0.6 |

Start: C=C(CC)C1=CSC(=O)C1=O

| product | reaction energy (kcal/mol) |
|---|---|
| C=C(CC)/C(C=S)=C1\OC1=O | 50.0 ± 0.8 |
| CC1(C2=CSC(=O)C2=O)CC1 | 7.5 ± 0.8 |
| C=C1CC[C@@H]2SC(=O)C(=O)[C@@H]12 | -2.7 ± 0.8 |

Start: CC(=O)O.CS(=O)CCCl

| product | reaction energy (kcal/mol) |
|---|---|
| [CH2-][S+](CCCl)OC(C)(O)O | 30.3 ± 0.7 |
| C[S+]([CH-]CCl)OC(C)(O)O | 25.4 ± 0.7 |
| CC(=O)OS(C)=O.CCCl | 3.5 ± 0.7 |
| CC(=O)O.[CH2-][S+](O)CCCl | 27.7 ± 0.7 |
| CS(=O)C(CCl)C(C)(O)O | 0.6 ± 0.7 |
| C.CC(=O)OS(=O)CCCl | 3.0 ± 0.7 |

Start: C=CC(C)Cl

| product | reaction energy (kcal/mol) |
|---|---|
| C/C=C/CCl | 0.1 ± 0.3 |
| C=CC=C.Cl | 16.8 ± 0.3 |
| C[C@@H]1C[C@H]1Cl | 8.1 ± 0.3 |
| C=C=CC.Cl | 29.6 ± 0.4 |
| C=CCCCl | 1.9 ± 0.3 |
| CC1C=C1.Cl | 51.6 ± 0.4 |
| C[C@@H]1C[C@@H]1Cl | 8.5 ± 0.4 |

Start: NC(=C=C=O)C(O)NO

| product | reaction energy (kcal/mol) |
|---|---|
| N[C@@]1(C=C=O)ON[C@H]1O | 5.9 ± 0.7 |
| NC(=C=C=O)C=O.NO | 15.7 ± 0.6 |
| NC(=C=C=O)/C=N/O.O | 3.1 ± 0.6 |
| NC(=C=C=O)/C=N\O.O | 5.7 ± 0.6 |
| N=C(O)C(N)=C=C=O.O | -34.4 ± 0.6 |

Start: C=C(OF)C(C)(O)NO

| product | reaction energy (kcal/mol) |
|---|---|
| CC(O)(NO)C(=O)CF | -85.3 ± 0.6 |
| CC(=O)[NH+]([O-])C(C)=O.F | -68.1 ± 0.6 |
| C=C(F)OC(C)(O)NO | -77.9 ± 0.6 |
| C=C(OF)C(C)=O.NO | 14.7 ± 0.6 |

Start: C[C@@H]1C/C1=C(/F)S[C@H](N)O

| product | reaction energy (kcal/mol) |
|---|---|
| CC1C/C1=C(/F)S.NC=O | -0.1 ± 0.7 |
| C[C@@H]1C[C@@H]1C(F)=S.N=CO | -11.5 ± 0.7 |
| CC1C/C1=C(/F)SC=O.N | 5.7 ± 0.7 |
| CC1C/C1=C(/F)SC=N.O | 11.6 ± 0.7 |

Start: CC(Cl)C(F)(F)F.NN

| product | reaction energy (kcal/mol) |
|---|---|
| CC(NN)C(F)(F)F.Cl | -4.6 ± 0.6 |
| CC(Cl)C(F)(F)NN.F | -7.7 ± 0.6 |

Start: C#N.CC(Cl)c1ccncc1

| product | reaction energy (kcal/mol) |
|---|---|
| C[C@@H](Cl)C1=C[C@H]2C=N[C@@H]1C=N2 | 14.0 ± 0.8 |
| C[C@@H](Cl)C1=C[C@H]2N=C[C@@H]1C=N2 | 13.8 ± 0.8 |
| C[C@@H](Cl)C1=CCN=C[C@H]1C#N | 5.4 ± 0.8 |
| CC(Cl)C1C=CN(C#N)C=C1 | 10.0 ± 0.8 |
| C[C@@H](Cl)C1=C=CN=C[C@H]1C=N | 65.4 ± 0.8 |